Computed reactant, transition state and product (gas phase, electronic energies; ±3 kJ/mol)

C/C(=C/C=O)C(C)(O)[SiH3] → C[C@H]1C=CO[SiH2][C@]1(C)O

Reactant (Å):
C -1.0 -1.8 -1.1
C -0.3 -0.9 -0.1
C -0.1 -1.4 1.2
C 0.5 -0.6 2.2
O 0.8 0.6 2.2
C 0.1 0.5 -0.6
C 1.6 0.5 -0.7
O -0.4 0.7 -1.9
Si -0.6 1.9 0.5
H -0.4 -1.9 -2.0
H -1.9 -1.3 -1.4
H -1.2 -2.8 -0.7
H -0.4 -2.4 1.4
H 0.7 -1.1 3.2
H 1.9 1.5 -1.1
H 1.9 -0.2 -1.4
H 2.1 0.4 0.2
H -1.0 1.4 -1.9
H -1.5 1.5 1.6
H -1.4 2.6 -0.5
H 0.4 2.9 0.9

Transition state (Å), 115 kJ/mol above it:
C -1.5 -1.4 -0.8
C -0.4 -0.6 -0.0
C 0.1 -1.3 1.1
C 0.6 -0.4 2.1
O 0.5 0.8 2.0
C 0.3 0.5 -0.7
C 1.8 0.3 -0.8
O -0.2 0.7 -2.0
Si -0.4 1.6 0.6
H -0.9 -1.9 -1.7
H -2.2 -0.7 -1.3
H -2.0 -2.1 -0.2
H -0.1 -2.3 1.3
H 0.9 -0.8 3.1
H 2.3 1.2 -1.2
H 2.1 -0.6 -1.4
H 2.3 0.1 0.2
H -0.8 1.4 -2.0
H -1.4 0.4 0.9
H -1.5 2.2 -0.3
H 0.1 2.9 1.2

Product (Å), at -161 kJ/mol:
C -0.7 -1.8 -1.0
C -0.7 -0.6 -0.0
C -0.2 -1.0 1.3
C 0.3 -0.2 2.3
O 0.5 1.2 2.1
C -0.0 0.6 -0.6
C 1.4 0.4 -1.0
O -0.7 1.1 -1.7
Si -0.0 1.9 0.8
H 0.4 -2.2 -1.0
H -1.0 -1.5 -2.0
H -1.3 -2.6 -0.6
H -0.3 -2.0 1.6
H 0.7 -0.6 3.2
H 1.9 1.3 -1.3
H 1.4 -0.3 -1.9
H 2.0 -0.1 -0.2
H -1.6 1.3 -1.5
H -1.8 -0.3 0.1
H -1.4 2.4 1.0
H 0.9 3.1 0.5

Bond lengths, start to saddle to product (Å; atoms in order): Si9–H19 1.47, 1.60, 2.96; C2–H19 3.15, 1.76, 1.10; O5–Si9 2.54, 1.83, 1.66